Computed reactions, easiest found (gas phase, electronic energies; products apart; closed-shell steps only)

CO/C(C)=C1/CC1SSC

| product | barrier (kJ/mol) | reaction energy (kJ/mol) |
|---|---|---|
| C=C(OC)/C(C)=C\SSC | 236 ± 9 | -77 ± 3 |
| CO/C(C)=C(/CC=S)SC | 289 ± 9 | -29 ± 3 |

---

C/C=C(\Cl)C(C)(F)OC

| product | barrier (kJ/mol) | reaction energy (kJ/mol) |
|---|---|---|
| C=C(OC)/C(Cl)=C/C.F | 221 ± 3 | 74 ± 3 |
| C=O.CC/C(Cl)=C(/C)F | 231 ± 3 | 82 ± 3 |
| CO/C(C)=C(/Cl)C(C)F | 255 ± 3 | 38 ± 3 |
| C=C/C(Cl)=C(/C)OC.F | 278 ± 3 | 87 ± 3 |
| C=C(F)/C(Cl)=C/C.CO | 320 ± 3 | 105 ± 3 |
| C=C/C(Cl)=C(/C)F.CO | 366 ± 3 | 105 ± 3 |